Computed reactions, easiest found (gas phase, no zero-point energy; products apart; closed-shell steps only)

reactant: O=C(CC(F)F)NCOC(F)(F)F
product: O/C(=C/C(F)F)NCOC(F)(F)F
barrier: 2.74 ± 0.04 eV
reaction energy: +0.97 ± 0.04 eV

reactant: O=C(CC(F)F)NCOC(F)(F)F
product: F.O=C(/C=C\F)NCOC(F)(F)F
barrier: 3.00 ± 0.04 eV
reaction energy: +1.02 ± 0.04 eV

reactant: O=C(CC(F)F)NCOC(F)(F)F
product: NCOC(F)(F)F.O=C=CC(F)F
barrier: 3.42 ± 0.04 eV
reaction energy: +1.68 ± 0.04 eV

reactant: O=C(CC(F)F)NCOC(F)(F)F
product: CC(F)F.O=C=NCOC(F)(F)F
barrier: 3.80 ± 0.04 eV
reaction energy: +0.77 ± 0.04 eV

reactant: O=C(CC(F)F)NCOC(F)(F)F
product: C=C(F)F.O[C]NCOC(F)(F)F
barrier: 4.26 ± 0.04 eV
reaction energy: +3.35 ± 0.04 eV


reactant: C=CCCC(=O)NCN
product: C=CCCC(=N)O.C=N
barrier: 1.79 ± 0.03 eV
reaction energy: +1.41 ± 0.03 eV

reactant: C=CCCC(=O)NCN
product: C=CCC/C(O)=N/CN
barrier: 2.12 ± 0.03 eV
reaction energy: +0.55 ± 0.03 eV

reactant: C=CCCC(=O)NCN
product: C=CCOC(=C)NCN
barrier: 2.66 ± 0.03 eV
reaction energy: +1.48 ± 0.03 eV

reactant: C=CCCC(=O)NCN
product: C=CC/C=C(\O)NCN
barrier: 3.02 ± 0.03 eV
reaction energy: +1.05 ± 0.03 eV

reactant: C=CCCC(=O)NCN
product: C=C.C=CC(=O)NCN
barrier: 3.17 ± 0.03 eV
reaction energy: +1.17 ± 0.03 eV

reactant: C=CCCC(=O)NCN
product: C=CCC.NCN=C=O
barrier: 4.00 ± 0.03 eV
reaction energy: +0.83 ± 0.03 eV


reactant: O=C(CP(=O)(O)O)NCC(F)(F)F
product: O=P(O)(O)C/C(O)=N/CC(F)(F)F
barrier: 1.56 ± 0.04 eV
reaction energy: +0.60 ± 0.04 eV

reactant: O=C(CP(=O)(O)O)NCC(F)(F)F
product: O=P(O)(O)C/C(O)=N\CC(F)(F)F
barrier: 2.26 ± 0.04 eV
reaction energy: +0.70 ± 0.04 eV

reactant: O=C(CP(=O)(O)O)NCC(F)(F)F
product: O=P(O)(O)/C=C(/O)NCC(F)(F)F
barrier: 2.58 ± 0.04 eV
reaction energy: +0.76 ± 0.04 eV

reactant: O=C(CP(=O)(O)O)NCC(F)(F)F
product: C=P(O)(O)O.O=C=NCC(F)(F)F
barrier: 2.66 ± 0.04 eV
reaction energy: +2.78 ± 0.04 eV

reactant: O=C(CP(=O)(O)O)NCC(F)(F)F
product: CP(=O)(O)O.O=C=NCC(F)(F)F
barrier: 3.81 ± 0.04 eV
reaction energy: +0.90 ± 0.04 eV


reactant: CSCNC(=O)CP(=O)(O)O
product: CSC/N=C(\O)CP(=O)(O)O
barrier: 1.83 ± 0.03 eV
reaction energy: +0.69 ± 0.03 eV

reactant: CSCNC(=O)CP(=O)(O)O
product: CSCN/C(O)=C/P(=O)(O)O
barrier: 2.31 ± 0.03 eV
reaction energy: +0.65 ± 0.03 eV

reactant: CSCNC(=O)CP(=O)(O)O
product: C=NC(=O)CP(=O)(O)O.CS
barrier: 2.47 ± 0.03 eV
reaction energy: +1.64 ± 0.03 eV

reactant: CSCNC(=O)CP(=O)(O)O
product: CSCN/C(O)=C\P(=O)(O)O
barrier: 2.64 ± 0.03 eV
reaction energy: +0.94 ± 0.03 eV

reactant: CSCNC(=O)CP(=O)(O)O
product: C=P(O)(O)O.CSCN=C=O
barrier: 2.88 ± 0.04 eV
reaction energy: +2.86 ± 0.03 eV

reactant: CSCNC(=O)CP(=O)(O)O
product: CSCNC(=O)C=P(O)(O)O
barrier: 2.93 ± 0.03 eV
reaction energy: +1.48 ± 0.03 eV


reactant: C=C(C)CC(=O)NCF
product: C=C(C)C.O=C=NCF
barrier: 2.42 ± 0.03 eV
reaction energy: +0.92 ± 0.03 eV

reactant: C=C(C)CC(=O)NCF
product: C=NC(=O)CC(=C)C.F
barrier: 2.44 ± 0.03 eV
reaction energy: +1.11 ± 0.03 eV

reactant: C=C(C)CC(=O)NCF
product: C=C(C)/C=C(/O)NCF
barrier: 2.81 ± 0.03 eV
reaction energy: +0.93 ± 0.03 eV

reactant: C=C(C)CC(=O)NCF
product: CC1CC(=O)N(CF)C1
barrier: 3.79 ± 0.03 eV
reaction energy: -0.56 ± 0.03 eV


reactant: O=C(CO)NCOc1ccccc1
product: C=NC(=O)CO.Oc1ccccc1
barrier: 2.77 ± 0.04 eV
reaction energy: +1.15 ± 0.04 eV

reactant: O=C(CO)NCOc1ccccc1
product: [O-]/C(=C\O)[NH2+]COc1ccccc1
barrier: 3.47 ± 0.04 eV
reaction energy: +2.09 ± 0.04 eV

reactant: O=C(CO)NCOc1ccccc1
product: C=O.O=CNCOc1ccccc1
barrier: 4.46 ± 0.04 eV
reaction energy: +1.08 ± 0.04 eV

reactant: O=C(CO)NCOc1ccccc1
product: CO.O=C=NCOc1ccccc1
barrier: 4.83 ± 0.04 eV
reaction energy: +1.01 ± 0.04 eV


reactant: CC(=O)NCc1ccc(C#N)cc1
product: C/C(O)=N\Cc1ccc(C#N)cc1
barrier: 2.04 ± 0.04 eV
reaction energy: +0.59 ± 0.04 eV

reactant: CC(=O)NCc1ccc(C#N)cc1
product: C.N#Cc1ccc(CN=C=O)cc1
barrier: 3.74 ± 0.04 eV
reaction energy: +0.77 ± 0.04 eV

reactant: CC(=O)NCc1ccc(C#N)cc1
product: CC1=NC[C@@H]2C=CC(C#N)=C[C@H]2O1
barrier: 4.10 ± 0.04 eV
reaction energy: +1.63 ± 0.04 eV

reactant: CC(=O)NCc1ccc(C#N)cc1
product: C=NC(C)=O.N#Cc1ccccc1
barrier: 4.35 ± 0.04 eV
reaction energy: +1.48 ± 0.04 eV


reactant: O=CCNC(=O)COC(F)(F)F
product: O=C(COC(F)(F)F)N/C=C\O
barrier: 1.88 ± 0.04 eV
reaction energy: +0.25 ± 0.04 eV

reactant: O=CCNC(=O)COC(F)(F)F
product: O=CC/N=C(/O)COC(F)(F)F
barrier: 2.43 ± 0.04 eV
reaction energy: +0.79 ± 0.04 eV

reactant: O=CCNC(=O)COC(F)(F)F
product: OC1CN/C(=C/OC(F)(F)F)O1
barrier: 2.71 ± 0.04 eV
reaction energy: +0.99 ± 0.04 eV

reactant: O=CCNC(=O)COC(F)(F)F
product: O=C1CNC(COC(F)(F)F)O1
barrier: 3.09 ± 0.04 eV
reaction energy: -0.02 ± 0.04 eV

reactant: O=CCNC(=O)COC(F)(F)F
product: C=N.O=CCOC(F)(F)F.[C-]#[O+]
barrier: 3.18 ± 0.04 eV
reaction energy: +1.94 ± 0.04 eV

reactant: O=CCNC(=O)COC(F)(F)F
product: O=CC[NH2+]/C([O-])=C/OC(F)(F)F
barrier: 3.49 ± 0.04 eV
reaction energy: +2.03 ± 0.04 eV

reactant: O=CCNC(=O)COC(F)(F)F
product: C=NC(=O)COC(F)(F)F.[C-]#[O+].[H][H]
barrier: 3.63 ± 0.04 eV
reaction energy: +2.11 ± 0.04 eV

reactant: O=CCNC(=O)COC(F)(F)F
product: COC(F)(F)F.O=C=NCC=O
barrier: 4.18 ± 0.04 eV
reaction energy: +0.82 ± 0.04 eV


reactant: CNC(=O)CCC#N
product: C/N=C(/O)CCC#N
barrier: 2.02 ± 0.02 eV
reaction energy: +0.64 ± 0.02 eV

reactant: CNC(=O)CCC#N
product: CN/C(O)=C\CC#N
barrier: 2.71 ± 0.02 eV
reaction energy: +1.13 ± 0.02 eV

reactant: CNC(=O)CCC#N
product: CN1C(=N)CCC1=O
barrier: 3.43 ± 0.02 eV
reaction energy: -0.42 ± 0.02 eV

reactant: CNC(=O)CCC#N
product: C/N=C1/CCC(=N)O1
barrier: 3.56 ± 0.02 eV
reaction energy: +0.60 ± 0.02 eV

reactant: CNC(=O)CCC#N
product: CCC#N.CN=C=O
barrier: 3.77 ± 0.02 eV
reaction energy: +0.77 ± 0.02 eV

reactant: CNC(=O)CCC#N
product: CNC(=O)CC=C=N
barrier: 4.08 ± 0.02 eV
reaction energy: +1.16 ± 0.02 eV


reactant: O=C(CC1CC1)NCOc1ccccc1
product: C=CCCC(=O)NCOc1ccccc1
barrier: 3.22 ± 0.10 eV
reaction energy: -0.19 ± 0.05 eV

reactant: O=C(CC1CC1)NCOc1ccccc1
product: CC1CC1.O=C=NCOc1ccccc1
barrier: 3.92 ± 0.05 eV
reaction energy: +0.86 ± 0.05 eV


reactant: CC(=O)CCC(=O)NCCF
product: CC(=O)CC/C(O)=N\CCF
barrier: 2.16 ± 0.03 eV
reaction energy: +0.72 ± 0.03 eV

reactant: CC(=O)CCC(=O)NCCF
product: C=CNC(=O)CCC(C)=O.F
barrier: 2.86 ± 0.03 eV
reaction energy: +0.50 ± 0.03 eV

reactant: CC(=O)CCC(=O)NCCF
product: C=C(O)CCC(=O)NCCF
barrier: 3.06 ± 0.03 eV
reaction energy: +0.44 ± 0.03 eV

reactant: CC(=O)CCC(=O)NCCF
product: CC(=O)C/C=C(\O)NCCF
barrier: 3.32 ± 0.03 eV
reaction energy: +0.99 ± 0.03 eV

reactant: CC(=O)CCC(=O)NCCF
product: C/C(O)=C/CC(=O)NCCF
barrier: 3.34 ± 0.03 eV
reaction energy: +0.50 ± 0.03 eV

reactant: CC(=O)CCC(=O)NCCF
product: CCC(C)=O.O=C=NCCF
barrier: 3.89 ± 0.03 eV
reaction energy: +0.91 ± 0.03 eV


reactant: N#CCNC(=O)COO
product: N#CC/N=C(/O)COO
barrier: 2.24 ± 0.03 eV
reaction energy: +0.65 ± 0.03 eV

reactant: N#CCNC(=O)COO
product: C=[O+][O-].N#CCNC=O
barrier: 3.11 ± 0.03 eV
reaction energy: +2.40 ± 0.03 eV

reactant: N#CCNC(=O)COO
product: N=C1CN1C(=O)COO
barrier: 3.90 ± 0.03 eV
reaction energy: +1.52 ± 0.03 eV